Calculated reaction path (electronic energies, gas phase; from a machine-learned potential, ±0.7 kcal/mol)

C[C@@](Cl)(OC#N)[C@]1(C)NO1 → C=C(Cl)C1(C)NO1.N=C=O (loss of isocyanic acid)

17
reactant, positions in Å
C 0.7 -1.1 0.8
C 0.7 0.1 -0.1
Cl 1.6 1.4 0.5
O 1.2 -0.3 -1.4
C 2.4 -0.7 -1.4
N 3.5 -1.1 -1.4
C -0.8 0.5 -0.4
C -1.5 1.0 0.8
N -1.4 -0.3 -1.4
O -1.0 1.2 -1.6
H 0.1 -1.9 0.4
H 1.8 -1.4 0.9
H 0.4 -0.8 1.8
H -1.1 1.9 1.2
H -2.5 1.3 0.4
H -1.6 0.3 1.5
H -2.4 -0.2 -1.3

17
transition state, 38.0 kcal/mol above the reactant
C 1.0 -0.9 0.9
C 0.6 0.3 0.3
Cl 1.3 1.8 0.8
O 1.7 0.3 -1.6
C 2.3 -0.7 -1.5
N 2.7 -1.8 -1.0
C -0.8 0.5 -0.3
C -1.8 0.9 0.7
N -1.1 -0.4 -1.4
O -0.9 1.1 -1.6
H 0.2 -1.6 0.9
H 1.8 -1.4 0.1
H 1.5 -0.8 1.8
H -1.6 1.8 1.2
H -2.8 1.0 0.2
H -1.9 0.1 1.4
H -2.1 -0.5 -1.5

17
product, -15.2 kcal/mol relative to the reactant
C 1.3 -0.6 1.2
C 0.5 0.4 1.0
Cl 0.8 2.0 1.7
O 3.2 0.1 -3.0
C 2.3 -0.6 -2.6
N 1.6 -1.5 -2.2
C -0.8 0.4 0.3
C -2.1 0.8 1.0
N -0.9 -0.6 -0.7
O -0.7 0.8 -1.1
H 1.0 -1.5 0.8
H 0.7 -1.3 -1.7
H 2.2 -0.5 1.8
H -1.9 1.8 1.4
H -2.9 0.8 0.4
H -2.2 0.2 1.9
H -1.9 -0.8 -0.9

Changing bonds at start, saddle and product (Å; atoms numbered as listed): C1-H12 1.09, 1.26, 3.05; C2-O4 1.43, 2.18, 4.87; N6-H12 2.90, 1.48, 1.02